Easiest reactions found, calculated (electronic energies, gas phase; products apart; from a machine-learned potential, ±0.8 kcal/mol)

Start: CS(=O)CC(=N)OC(F)(F)F

| product | barrier (kcal/mol) | reaction energy (kcal/mol) | kind |
|---|---|---|---|
| C=C(N)OC(F)(F)F.C=S=O | 46.2 | 23.9 |  |
| C[S+](O)/C=C(\[NH-])OC(F)(F)F | 47.1 | 16.1 | [1,3] hydrogen shift |
| C[S+](O)/C=C(/[NH-])OC(F)(F)F | 48.6 | 21.2 | [1,3] hydrogen shift |
| [CH2-][S+](O)CC(=N)OC(F)(F)F | 54.9 | 30.0 | [1,3] hydrogen shift |
| N#COC(F)(F)F.[CH2-][S+](C)O | 62.7 | 58.2 |  |
| CS(=O)CC(=O)NC(F)(F)F | 63.8 | -17.9 | [1,3] shift of a group |
| CS12(O)=NC1(OC(F)(F)F)C2 | 67.5 | 46.1 |  |